Easiest reactions found, calculated (gas phase, electronic energies; reactants and products apart; ±3 kJ/mol)

reaction, barrier, reaction energy (kJ/mol)
NC(O)(CC=O)C(=O)O>>N.O=CCC(=O)C(=O)O,164,50
NC(O)(CC=O)C(=O)O>>C=CO.N=C(O)C(=O)O,167,91
NC(O)(CC=O)C(=O)O>>N[C@]1(O)C[C@H](O)OC1=O,170,-35
NC(O)(CC=O)C(=O)O>>N[C@]1(C(=O)O)C[C@H](O)O1,223,35
NC(O)(CC=O)C(=O)O>>NC(=O)CC=O.O.[C-]#[O+],230,38
NC(O)(CC=O)C(=O)O>>N=C(CC=O)C(=O)O.O,254,53
NC(O)(CC=O)C(=O)O>>NC(O)(/C=C/O)C(=O)O,297,32
NC(O)(CC=O)C(=O)O>>NC(O)CC=O.O=C=O,349,-33
C=CC(=O)C#N.CCC(=O)C=O>>CCC(=O)C1OCC=C(C#N)O1,69,-66
C=CC(=O)C#N.CCC(=O)C=O>>CCC(=C=O)OC(C)C(=O)C#N,164,24
C=CC(=O)C#N.CCC(=O)C=O>>C=C=C(C#N)OC(O)(C=O)CC,191,55
C=CC(=O)C#N.CCC(=O)C=O>>N#C/C(O)=C/CCCC(=O)C=O,213,-75